Calculated reactions, lowest barriers found (gas phase, electronic energies; products apart; closed-shell steps only; machine-learned potential)

{
 "reactant": "CCC(S)(CC)C(C)C",
 "reactions_kcal_mol": [
  {
   "product": "C/C=C(\\CC)C(C)C.S",
   "barrier": 60.8,
   "reaction_energy": 17.9,
   "error": 0.8,
   "type": "loss of hydrogen sulfide"
  },
  {
   "product": "CCC.CCC(=S)CC",
   "barrier": 74.1,
   "reaction_energy": 16.4,
   "error": 0.6
  },
  {
   "product": "CC.CCC(=S)C(C)C",
   "barrier": 74.8,
   "reaction_energy": 15.1,
   "error": 0.6,
   "type": "loss of ethane"
  },
  {
   "product": "CCC(C)(CS)C(C)C",
   "barrier": 83.1,
   "reaction_energy": 2.1,
   "error": 0.6
  },
  {
   "product": "C=CC.CCC(S)CC",
   "barrier": 105.2,
   "reaction_energy": 21.9,
   "error": 0.6,
   "type": "loss of propene"
  }
 ]
}

{
 "reactant": "CSC(=S)B(N)C=C=O",
 "reactions_kcal_mol": [
  {
   "product": "CSC12C(=O)C3[S+]1[B-]32N",
   "barrier": 59.9,
   "reaction_energy": 23.2,
   "error": 2.1
  },
  {
   "product": "CSC1(S)NB1C=C=O",
   "barrier": 60.6,
   "reaction_energy": 42.6,
   "error": 0.7
  },
  {
   "product": "CSC(=S)B1CC(=O)N1",
   "barrier": 68.9,
   "reaction_energy": 6.8,
   "error": 0.6
  },
  {
   "product": "CS.N=[B-](C#[S+])C=C=O",
   "barrier": 74.5,
   "reaction_energy": 72.5,
   "error": 0.7,
   "type": "loss of methanethiol"
  },
  {
   "product": "CSC(=S)B(N)C#CO",
   "barrier": 92.5,
   "reaction_energy": 32.5,
   "error": 0.7
  }
 ]
}

{
 "reactant": "C=CCC(C)(N)C=O",
 "reactions_kcal_mol": [
  {
   "product": "C=CCO/C=C(/C)N",
   "barrier": 42.2,
   "reaction_energy": 16.2,
   "error": 0.6,
   "type": "[3,3] sigmatropic shift"
  },
  {
   "product": "C=CC[C@]1(C)N[C@H]1O",
   "barrier": 60.6,
   "reaction_energy": 18.0,
   "error": 0.6
  },
  {
   "product": "C=CCC(C)=N.[C-]#[O+].[H][H]",
   "barrier": 71.2,
   "reaction_energy": 29.7,
   "error": 0.6
  },
  {
   "product": "C[C@]1(N)CC=C[C@H]1O",
   "barrier": 76.8,
   "reaction_energy": -9.6,
   "error": 0.6
  },
  {
   "product": "C[C@H]1C[C@@](C)(C=O)N1",
   "barrier": 77.3,
   "reaction_energy": 4.9,
   "error": 0.6
  }
 ]
}

{
 "reactant": "C#C/C=C1\\CSPNN1C",
 "reactions_kcal_mol": [
  {
   "product": "C#CC/C(CSP=N)=N\\C",
   "barrier": 32.6,
   "reaction_energy": -14.6,
   "error": 0.7
  },
  {
   "product": "C=C1C=C=CSPNN1C",
   "barrier": 51.2,
   "reaction_energy": 1.9,
   "error": 2.1,
   "type": "[1,5] shift of a group"
  },
  {
   "product": "C#C/C=C(\\CSPN)N=C",
   "barrier": 64.3,
   "reaction_energy": -10.9,
   "error": 2.1
  }
 ]
}